Calculated relative energies of isomers, kcal/mol (electronic energies, gas phase; best shapes found)

C#C[C@@H](CC)[C@H](O)F  0.0
C=C1O[C@H](CC)[C@@H]1F  1.0 ± 0.6
C#C[C@@H](F)[C@H](O)CC  9.5 ± 0.6
CCC(O)C=C=CF  12.8 ± 0.6

NP1CONC1=O  0.0
NP1CON=C1O  0.7 ± 0.5
NP1C[OH+]N=C1[O-]  39.7 ± 0.5
C=P(N)=C([O-])[NH+]=O  48.9 ± 2.1

C=CC1CSC(=C)C1  0.0
C=CC(=C)CC(C)=S  11.9 ± 0.6
CC1CCC#CCS1  29.9 ± 0.6
C=C=CCSC(=C)C  30.1 ± 0.6

CCO[C@@H]1N=CS[C@@H]1C1=NC1  0.0
CCO/C(CC1=NC1)=N/C=S  3.3 ± 0.8
CCOC(=C/C1=NC1)/N=C\S  10.5 ± 0.8
CCOC(=C\C1=NC1)/N=C\S  12.8 ± 0.8
C=C(/N=C\SC1=NC1)OCC  19.8 ± 0.8

O=C[C@H]1C[C@H]1F  0.0
C=C1COC1F  8.2 ± 0.4
C=CC1(F)CO1  8.7 ± 0.4
OCC1=CC1F  28.3 ± 0.4
F[C@@H]1C[C@]12CO2  33.5 ± 0.4
OCC1=C(F)C1  40.9 ± 0.4

C=C=C1OC(C)=P1  0.0
C=C1OC2C(=C)P12  3.9 ± 0.5
C=C=C1OC2CP12  8.6 ± 0.5
C=C=C1OC(=C)P1  8.9 ± 0.5
C=C=C=[PH+]C(=C)[O-]  39.3 ± 2.1
C=[C-]C1=PC(=C)[OH+]1  57.2 ± 0.5